Calculated reaction energies (gas phase, electronic energies; products apart; closed-shell steps only; machine-learned potential, ±0.02 eV)

C/C=C(\O)[SiH2]SN
1. CCC1(O)NS[SiH2]1; energy change 0.35 eV
2. C/C=C(\O)[SiH]1NS1.[H][H]; energy change 1.08 eV  (loss of hydrogen)
3. CC=C=O.N[SH+][SiH2-]; energy change 3.01 eV
4. CCC(=O)[SiH2]SN; energy change -0.08 eV  ([1,3] hydrogen shift)